Reactions found by calculation (electronic energies, gas phase; products apart; machine-learned potential, ±0.6 kcal/mol)

C=CC(C)[N:1](C)[CH2:2][NH2:3] → C=CC(C)[NH:1]C.[CH2:2]=[NH:3] (fragmentation): broken N1-C2, N3-H4; formed N1-H4; activation energy 54.3 kcal/mol, energy change 18.7 kcal/mol

CC(N(C)C[NH2:3])[CH:2]=[CH2:1] → C[C@@H]1N(C)C[NH:3][C@@H:2]1[CH3:1] (rearrangement): broken N3-H4; formed C1-H4, C2-N3; activation energy 55.2 kcal/mol, energy change -15.4 kcal/mol

CC(N(C)C[NH2:3])[CH:2]=[CH2:1] → C[C@H]1N(C)C[NH:3][C@@H:2]1[CH3:1] (rearrangement): broken N3-H4; formed C1-H4, C2-N3; activation energy 57.2 kcal/mol, energy change -16.9 kcal/mol

CC(N(C)C[NH2:3])[CH:2]=[CH2:1] → CC1N(C)C[NH:3][CH2:1][CH2:2]1 (rearrangement): broken N3-H4; formed C1-N3, C2-H4; activation energy 59.1 kcal/mol, energy change -18.4 kcal/mol